Calculated reactions, lowest barriers found (gas phase, no zero-point energy; reactants and products apart; closed-shell steps only)

# C=C(Cl)OC#CC#CC
  C=C=C=C=COC(=C)Cl   activation energy 320 ± 3 kJ/mol, energy change +3 ± 3 kJ/mol
  C#COC#CC#CC.Cl   activation energy 333 ± 3 kJ/mol, energy change +185 ± 3 kJ/mol

* * *

# CCC#CO
  CCC=C=O   activation energy 255 ± 1 kJ/mol, energy change -124 ± 1 kJ/mol
  OC=C1CC1   activation energy 335 ± 8 kJ/mol, energy change -17 ± 1 kJ/mol
  CC=C=C=O.[H][H]   activation energy 340 ± 1 kJ/mol, energy change +76 ± 1 kJ/mol
  C.C=C=C=O   activation energy 405 ± 1 kJ/mol, energy change +30 ± 1 kJ/mol
  C#CO.C=C   activation energy 462 ± 1 kJ/mol, energy change +120 ± 1 kJ/mol

* * *

# CO[C@@H]1[C@@H]2C[C@@H]21.NCC1=CC1
  CO[C@@H]1[C@@H]2C[C@]12C1(CN)CC1   activation energy 305 ± 3 kJ/mol, energy change -226 ± 3 kJ/mol

* * *

# ONC(F)(F)P1OS1.OPC(F)N=S
  OPC(F)NSN(O)C(F)(F)P1OS1   activation energy 108 ± 9 kJ/mol, energy change -131 ± 9 kJ/mol